Computed reactions, easiest found (electronic energies, gas phase; products apart; closed-shell steps only)

**CC[C@]1(C)C[C@H](C)[C@@H](C)CO1**
  C/C=C(\C)C[C@H](C)[C@@H](C)CO   barrier 293 ± 2 kJ/mol, reaction energy 70 ± 2 kJ/mol
  C=C(C)[C@@H](C)C[C@](C)(O)CC   barrier 355 ± 2 kJ/mol, reaction energy 45 ± 2 kJ/mol
  C.CCC1=C[C@H](C)[C@@H](C)CO1   barrier 401 ± 9 kJ/mol, reaction energy 67 ± 2 kJ/mol  (loss of methane)

---

**F/C(Br)=N\CC1CO1**
  C=COC(F)(Br)N=C   barrier 245 ± 2 kJ/mol, reaction energy -29 ± 2 kJ/mol
  OC/C=C/N=C(\F)Br   barrier 248 ± 2 kJ/mol, reaction energy -56 ± 2 kJ/mol
  CC(=O)C/N=C(\F)Br   barrier 255 ± 9 kJ/mol, reaction energy -116 ± 2 kJ/mol
  O=CCC/N=C(\F)Br   barrier 262 ± 9 kJ/mol, reaction energy -97 ± 2 kJ/mol
  BrC1=NC[C@H]2O[C@@H]12.F   barrier 336 ± 2 kJ/mol, reaction energy -17 ± 2 kJ/mol  (loss of hydrogen fluoride)
  F/C(Br)=N\C1COC1   barrier 354 ± 3 kJ/mol, reaction energy 0 ± 2 kJ/mol

---

**CC1=NCN(CO)OC1**
  CC12CON(CN1)CO2   barrier 220 ± 3 kJ/mol, reaction energy -2 ± 3 kJ/mol
  C/C(CO)=N/C=N/CO   barrier 259 ± 9 kJ/mol, reaction energy -97 ± 3 kJ/mol
  C=N/C(C)=C\ONCO   barrier 264 ± 3 kJ/mol, reaction energy 102 ± 3 kJ/mol
  C/C(CO)=N/C/N=C/O   barrier 270 ± 3 kJ/mol, reaction energy -122 ± 3 kJ/mol
  C=C(C)N(CO)CN=O   barrier 345 ± 3 kJ/mol, reaction energy 90 ± 3 kJ/mol
  CC1=NCN(O)COC1   barrier 346 ± 3 kJ/mol, reaction energy 35 ± 3 kJ/mol